Loss of water, calculated barrier and reaction energy (gas phase, electronic energies; products apart; closed-shell steps only; ±3 kJ/mol)

barrier, reaction energy in kJ/mol
C/C=C(\Br)C(O)/N=C\O>>C/C=C(Br)/C=N/C=O.O  93  36
CCN1CC=CC1(C)O>>CCn1cccc1C.O  186  -43
C=C(C)C(N)(O)OCO>>C=C(C)C(=N)OCO.O  227  32
C[C@H](CC=O)[C@@H](N)O>>C/C(=C/N)CC=O.O  241  52
ON(O)CBr>>O.O/N=C/Br  251  -78
NC/C(CCNO)=C(/O)S>>N=CC/C(CN)=C(\O)S.O  270  -94
CS(=O)(=O)CO[SiH2]CCO>>C=C[SiH2]OCS(C)(=O)=O.O  281  58
CO[C@](O)(F)[C@@H](O)NO>>COC(O)(F)/C=N\O.O  284  31
C=C(C)CO[SiH2]C(=O)O>>C=C(C)CO[SiH]=C=O.O  295  182
OCCCO[SiH3]>>C=CCO[SiH3].O  300  59
COCO[SiH2]C(=O)O>>COCO[SiH]=C=O.O  300  186
NCO[SiH2]CO>>C=[SiH]OCN.O  300  105
OCCO[SiH3]>>C=CO[SiH3].O  316  43
O=C(O)CCO[SiH2]F>>O.O=C=CCO[SiH2]F  334  161
N#C[SiH2]OCCC(=O)O>>N#C[SiH2]OCC=C=O.O  347  168